Computed activation energies (gas phase, electronic energies; closed-shell steps only)

{
 "reactant": "OCCC1CCC=C1c1ccc(Cl)cc1",
 "reactions_kj_mol": [
  {
   "product": "ClC1=C[C@@H]2OCC[C@H]3CCC=C3[C@H]2C=C1",
   "barrier": 328,
   "error": 4
  }
 ]
}

{
 "reactant": "CS(=O)(=O)C1=CCCC1",
 "reactions_kj_mol": [
  {
   "product": "C=S(=O)(O)C1=CCCC1",
   "barrier": 264,
   "error": 3,
   "type": "[1,3] hydrogen shift"
  },
  {
   "product": "CS(=O)(O)=C1C=CCC1",
   "barrier": 304,
   "error": 3,
   "type": "[1,5] hydrogen shift"
  },
  {
   "product": "O=S1(=O)CC12CCCC2",
   "barrier": 352,
   "error": 9
  }
 ]
}

{
 "reactant": "ClC1=CCCC1Oc1ccccc1",
 "reactions_kj_mol": [
  {
   "product": "ClC1=CCC=C1.O=C1C=CC=CC1",
   "barrier": 208,
   "error": 4
  },
  {
   "product": "ClC1=CCC=C1.Oc1ccccc1",
   "barrier": 262,
   "error": 4
  }
 ]
}

{
 "reactant": "C=CC1=CCCC1[N+](=O)[O-]",
 "reactions_kj_mol": [
  {
   "product": "C=CC1=CCCC1ON=O",
   "barrier": 177,
   "error": 3,
   "type": "[2,3] sigmatropic shift"
  },
  {
   "product": "C=CC1=CCC=C1.O=NO",
   "barrier": 187,
   "error": 3
  },
  {
   "product": "C1=C2[C@@H](CC1)N1OC[C@H]2O1",
   "barrier": 191,
   "error": 3
  },
  {
   "product": "C1=C2[C@@H]3CON(O3)[C@@H]2CC1",
   "barrier": 210,
   "error": 3
  },
  {
   "product": "C=CC1=CCC/C1=[N+](/[O-])O",
   "barrier": 285,
   "error": 3,
   "type": "[1,3] hydrogen shift"
  }
 ]
}

{
 "reactant": "C#CC1CCC=C1c1cccs1",
 "reactions_kj_mol": [
  {
   "product": "C=C1[C@@H]2CC=C[C@]12c1cccs1",
   "barrier": 219,
   "error": 4
  },
  {
   "product": "C1=C[C@@]23S[C@@H]1C=C2[C@H]1CCC=C13",
   "barrier": 298,
   "error": 4
  },
  {
   "product": "C1=CC2(CC=CS2)C2=CCCC=12",
   "barrier": 482,
   "error": 9
  }
 ]
}

{
 "reactant": "CC(=O)OC1C=CCC1",
 "reactions_kj_mol": [
  {
   "product": "C1=CCC=C1.CC(=O)O",
   "barrier": 186,
   "error": 2,
   "type": "loss of acetic acid"
  },
  {
   "product": "C=C(O)OC1C=CCC1",
   "barrier": 308,
   "error": 2,
   "type": "[1,3] hydrogen shift"
  },
  {
   "product": "C=C1O[C@@H]2CC[C@@H](C2)O1",
   "barrier": 314,
   "error": 2
  },
  {
   "product": "C=C=O.OC1C=CCC1",
   "barrier": 322,
   "error": 2,
   "type": "loss of ketene"
  }
 ]
}

{
 "reactant": "CC1=CCCC1Cc1ccccc1",
 "reactions_kj_mol": [
  {
   "product": "C[C@@]12[C@@H]3C=C[C@H]4C(=C3)C[C@@H]1CC[C@H]42",
   "barrier": 337,
   "error": 2
  },
  {
   "product": "CC1=CC[C@@H]2[C@@H]3C=CCC=C3C[C@H]12",
   "barrier": 422,
   "error": 2
  }
 ]
}

{
 "reactant": "O=C(O)CC1=CCCC1C1CCC1",
 "reactions_kj_mol": [
  {
   "product": "C=C1CCCC1C1CCC1.O=C=O",
   "barrier": 177,
   "error": 2,
   "type": "loss of carbon dioxide"
  },
  {
   "product": "O=C1C[C@@H]2[C@H](CC[C@@H]2C2CCC2)O1",
   "barrier": 294,
   "error": 2
  }
 ]
}

{
 "reactant": "FC(F)(F)OC1CCC=C1Cl",
 "reactions_kj_mol": [
  {
   "product": "ClC1=CCC=C1.OC(F)(F)F",
   "barrier": 218,
   "error": 3
  },
  {
   "product": "C=C/C(Cl)=C(\\C)OC(F)(F)F",
   "barrier": 400,
   "error": 3
  },
  {
   "product": "FC1(F)O[C@@H]2CC[C@H]1[C@@]2(F)Cl",
   "barrier": 474,
   "error": 9
  }
 ]
}

{
 "reactant": "C1=C(C2CC2)C(C2CC2)CC1",
 "reactions_kj_mol": [
  {
   "product": "C=C/C=C1\\CCCC1C1CC1",
   "barrier": 266,
   "error": 2
  },
  {
   "product": "C=C(C)C1=CCCC1C1CC1",
   "barrier": 298,
   "error": 9
  },
  {
   "product": "C=C(C)C1CCC=C1C1CC1",
   "barrier": 314,
   "error": 9
  }
 ]
}

{
 "reactant": "ClCC1C=CCC1",
 "reactions_kj_mol": [
  {
   "product": "C=C1C=CCC1.Cl",
   "barrier": 244,
   "error": 2,
   "type": "loss of hydrogen chloride"
  },
  {
   "product": "Cl[C@@H]1[C@H]2CCC[C@@H]12",
   "barrier": 320,
   "error": 2
  }
 ]
}

{
 "reactant": "CC(C)(C)C1=CCCC1",
 "reactions_kj_mol": [
  {
   "product": "CC(C)(C)C1=CCC=C1.[H][H]",
   "barrier": 270,
   "error": 2,
   "type": "loss of hydrogen"
  },
  {
   "product": "CC(C)(C)[C@@H]1[C@@H]2CC[C@@H]21",
   "barrier": 337,
   "error": 9
  }
 ]
}